Calculated reactions, lowest barriers found (gas phase, electronic energies; relative to separate molecules; ±0.8 kcal/mol)

**CC1CN(C)C2(OC=CO2)[SiH2]1**

| product | barrier (kcal/mol) | reaction energy (kcal/mol) | kind |
|---|---|---|---|
| CC1CN(C)C(OCC=O)=[SiH]1 | 42.9 | 15.5 |  |
| CC1C[NH+](C)C2(OC=CO2)[SiH-]1 | 60.9 | 39.3 | hydrogen shift |
| C[C@@H](C=O)OC1=NC[C@H](C)[SiH2]1 | 67.7 | -17.9 |  |
| CC1CN(C)/C=C\OC(=O)[SiH2]1 | 71.0 | -11.0 |  |

* * *

**C/C(CCl)=N\P.N#COC1CO1**

| product | barrier (kcal/mol) | reaction energy (kcal/mol) | kind |
|---|---|---|---|
| C/C(CCl)=N\PC(=N)OC1CO1 | 35.4 | -31.8 | addition |